Isomers, calculated energies in eV (gas phase, no zero-point energy; best shapes found; machine-learned potential, ±0.03 eV)

isomer,energy
COC1(C)C=C(SC)C(=S)N1,0.00
COC1=NC(S)=C(SC)C1C,0.15
COC1(C)C=C(SC)C(S)=N1,0.61
COC1C(C)=NC(S)=C1SC,0.78

isomer,energy
C=C1CC2=C1CC[BH-]1[OH+]C12,0.00
C#CC1=C(C)C2[OH+][BH-]2CC1,0.08
C=C=C1CC[BH-]2[OH+]C2C1=C,0.17
C=C=C1CC[BH-]2C3[O+]2C13C,0.40

isomer,energy
CC(=O)CSC(C)(Cl)CNO,0.00
C/C(O)=C\SC(C)(Cl)CNO,0.38
C=C(O)CSC(C)(Cl)CNO,0.60

isomer,energy
S[C@H]1C[C@@H](Cl)C=N1,0.00
S[C@@H]1CN=C[C@@H]1Cl,0.05
Cl[C@H]1[C@@H]2NC[C@H]1S2,0.72
[C-]#[N+]CC(S)CCl,0.78